Reactions found by calculation (gas phase, electronic energies; reactants and products apart; closed-shell steps only; from a machine-learned potential)

reactant: C1=NCS[N:1]2C[CH:2]12
product: C1=[CH:2]C[N:1]=[S+]C[N-]1
bonds: broken N1-C2
barrier: 1.55 ± 0.09 eV
reaction energy: +1.50 ± 0.09 eV

reactant: C1=N[CH2:1][S:2][N:3]2C[CH:4]12
product: C(/N=[CH2:1])=[CH:4]\C[N:3]=[S:2]
bonds: broken C1-S2, N3-C4
barrier: 2.22 ± 0.02 eV
reaction energy: +0.88 ± 0.09 eV

reactant: CCCC[BH:3]N.S=[C:1]1CC2N[N:2]21
product: CCCC[B:3](N)[N+:2]12NC1C[CH:1]2[S-]
bonds: broken B3-H4; formed C1-H4, N2-B3
barrier: 1.04 ± 0.04 eV
reaction energy: -1.38 ± 0.04 eV

reactant: CC1=N[CH2:1][C:2]1(N)F
product: C/C(N=[CH2:1])=[C:2](/N)F
bonds: broken C1-C2
barrier: 1.76 ± 0.02 eV
reaction energy: -0.15 ± 0.02 eV

reactant: CC1=NC[C:1]1([NH2:2])[F:3]
product: CC1=NC[C:1]1=[NH:2].[FH:3]
bonds: broken C1-F3, N2-H4; formed F3-H4
barrier: 1.88 ± 0.02 eV
reaction energy: +0.58 ± 0.02 eV

reactant: NC1(F)C[N:2]=C1[CH3:1]
product: NC1(F)C[NH:2]C1=[CH2:1]
bonds: broken C1-H3; formed N2-H3
barrier: 3.34 ± 0.02 eV
reaction energy: +0.28 ± 0.02 eV

reactant: C/C([NH:3][N:2]=[CH2:1])=[CH:4]\N
product: CC(=[NH:3])[CH2:4]N.[CH:1]#[N:2]
bonds: broken C1-H5, N2-N3; formed C4-H5
barrier: 1.40 ± 0.02 eV
reaction energy: -0.76 ± 0.02 eV

reactant: N/C=C(/NN=[CH2:1])[CH3:2]
product: [NH2+]=CC(N[N-][CH3:1])=[CH2:2]
bonds: broken C2-H3; formed C1-H3
barrier: 2.40 ± 0.02 eV
reaction energy: +1.86 ± 0.09 eV

reactant: C/C(=C\[NH2:2])NN=[CH2:1]
product: C[C-](C=[NH:2])/[NH+]=N\[CH3:1]
bonds: broken N2-H3; formed C1-H3
barrier: 2.97 ± 0.02 eV
reaction energy: +0.49 ± 0.02 eV

reactant: C/N=[C:1]1\C=C(N)[CH:2]1C
product: CN=[C:1]=C/C(N)=[CH:2]/C
bonds: broken C1-C2
barrier: 1.58 ± 0.02 eV
reaction energy: +0.26 ± 0.02 eV

reactant: CC1/[C:2](=N/[CH3:1])[CH:3]=[C:4]1N
product: C[C@@H]1[C@@:2]2(N=[CH2:1])[CH2:3][C@@:4]12N
bonds: broken C1-H5; formed C2-C4, C3-H5
barrier: 3.06 ± 0.02 eV
reaction energy: +1.42 ± 0.02 eV

reactant: C/N=C1\C=[C:1]([NH2:2])[CH:3]1C
product: C/N=C(\C=[C:1]=[NH:2])[CH2:3]C
bonds: broken C1-C3, N2-H4; formed C3-H4
barrier: 3.82 ± 0.02 eV
reaction energy: +0.16 ± 0.02 eV

reactant: CC1/C(=N/[CH3:1])C=[C:2]1N
product: C[C@@H]1C(N=[CH2:1])=C[C@H:2]1N
bonds: broken C1-H3; formed C2-H3
barrier: 4.06 ± 0.02 eV
reaction energy: +0.57 ± 0.02 eV

reactant: CO[C@H:3]([C@H:2](C)C(F)=[CH2:1])[CH3:4]
product: C/[CH:2]=C(\F)[CH3:1].CO[CH:3]=[CH2:4]
bonds: broken C2-C3, C4-H5; formed C1-H5
barrier: 2.59 ± 0.03 eV
reaction energy: +0.85 ± 0.03 eV

reactant: C=C(F)[C@H](C)[C@@H:1]([CH3:2])[O:3]C
product: C=C(F)C(C)[CH:1]=[CH2:2].C[OH:3]
bonds: broken C1-O3, C2-H4; formed O3-H4
barrier: 3.06 ± 0.03 eV
reaction energy: +0.83 ± 0.03 eV

reactant: C=[C:1]([F:2])[C@H:3](C)[C@@H](C)OC
product: C=[C:1]=[C:3](C)C(C)OC.[FH:2]
bonds: broken C1-F2, C3-H4; formed F2-H4
barrier: 3.19 ± 0.03 eV
reaction energy: +1.03 ± 0.03 eV

reactant: C=C(F)[C@H:1](C)[C@H:2](OC)[CH3:3]
product: C=C(F)/[C:1](C)=[CH:2]\OC.[CH4:3]
bonds: broken C1-H4, C2-C3; formed C3-H4
barrier: 4.78 ± 0.03 eV
reaction energy: +0.82 ± 0.03 eV